Lowest calculated barriers found (electronic energies, gas phase; reactants and products apart; closed-shell steps only; machine-learned potential)

reaction, barrier, reaction energy (kJ/mol)
CC1=C(Cl)PC1 >> C=C(C)C(=P)Cl  117 ± 2  18 ± 2
CC1=C(Cl)PC1 >> C[C@]12CP1[C@@H]2Cl  227 ± 9  11 ± 2
CC1=C(Cl)PC1 >> CC1CP=C1Cl  257 ± 2  -4 ± 2
CC1=C(Cl)PC1 >> CC1=C(PCl)C1  286 ± 2  68 ± 2
CC1=C(Cl)PC1 >> C/C(Cl)=C1\CP1  354 ± 2  46 ± 2
BN(N)/C=C/O.CC(C)(N)[SiH3] >> BN(N)/C=C/[SiH2]C(C)(C)N.O  325 ± 3  -100 ± 3
C[C@H]1C(=C=CN)N=NC[C@H]1O >> C/C=C(\C=C/N)/N=N\CC=O  153 ± 3  -12 ± 3
C[C@H]1C(=C=CN)N=NC[C@H]1O >> C[C@H]1/C(=C/C=N)N=NC[C@H]1O  198 ± 3  -79 ± 3
C[C@H]1C(=C=CN)N=NC[C@H]1O >> C[C@H]1C(=C=CN)[N-][NH+]=C[C@H]1O  248 ± 3  35 ± 3
C[C@H]1C(=C=CN)N=NC[C@H]1O >> C[C@H]1C(/C=C\N)=NN=C[C@H]1O  249 ± 4  -139 ± 3
C[C@H]1C(=C=CN)N=NC[C@H]1O >> NC=C=C1[N-][NH+]2CC(O)C1C2  275 ± 9  99 ± 3
C[C@H]1C(=C=CN)N=NC[C@H]1O >> CCC(=C=CN)/N=N\CC=O  382 ± 3  59 ± 3
C=NP(C)CO.ClC1=C2[CH-][NH+]12 >> CP(CO)NCC1=C(Cl)N=C1  2 ± 4  -389 ± 3
N[C@H]1C[C@H]1C#CCl >> N=CCC=C=CCl  122 ± 2  -66 ± 2
C/C(F)=C1/CS1.C1=COCN1 >> C/C(F)=C1/C[C@H]2NCO[C@H]2S1  103 ± 3  -233 ± 3
C[Si](C)(Cl)C/[O+]=C1/C=CC=CC1[N+](=O)[O-] >> C[Si](C)(Cl)C[O+]=C1C=CC([N+](=O)[O-])C=C1  101 ± 4  -9 ± 4
C=CC#COO.NC(O)CN=O >> C=C/C(=C\OO)O/N=C/C(N)O  124 ± 4  -232 ± 4
C=CC#COO.NC(O)CN=O >> NC(O)/C=N/OCCC#COO  126 ± 4  -135 ± 4